Loss of formaldehyde: 12 computed examples (gas phase, no zero-point energy; relative to the pair in contact; products in contact; closed-shell steps only)

(reaction energy, barrier; kcal/mol)
COCOC(F)(F)F.[F-]>>C=O.COC(F)(F)F.[F-]  4.1 ± 0.6  64.2 ± 0.6
CC(=O)[O-].COCS>>C=O.COC(C)=O.[SH-]  15.7 ± 0.6  35.9 ± 0.6
COCc1ccc(Cl)cc1.C[O-]>>C=O.CO.[CH2-]c1ccc(Cl)cc1  0.1 ± 0.8  42.5 ± 0.8
COCC=O.[N-]=[N+]=[N-]>>C=O.CC=O.[N-]=[N+]=[N-]  2.9 ± 0.6  62.6 ± 0.6
COCS(C)=O.O=N[O-]>>C=O.C=S(C)[O-].O=NO  32.8 ± 0.6  72.6 ± 0.7
COCc1ccc(N)cc1.O=N[O-]>>C=O.Cc1ccc(N)cc1.O=N[O-]  -0.6 ± 0.9  72.4 ± 0.9
COCB(O)O.[Cl-]>>C=O.CB(O)O.[Cl-]  4.8 ± 0.5  90.4 ± 2.1
COC[Si](C)(C)C.[N-]=[N+]=[N-]>>C=O.C[Si](C)(C)C.[N-]=[N+]=[N-]  -0.4 ± 0.7  72.5 ± 2.1
COCS.[C-]#N>>C=O.[C-]#[N+]C.[SH-]  13.3 ± 0.4  81.0 ± 0.5
COCc1ccco1.[Cl-]>>C=C1CC=CO1.C=O.[Cl-]  17.7 ± 0.6  77.5 ± 2.1
COCOC(C)=O.C[O-]>>C=O.CC(=O)[O-].COC  -22.9 ± 0.4  20.1 ± 0.4
COCC(=O)O.[Br-]>>C=O.CC(=O)O.[Br-]  3.8 ± 0.5  80.0 ± 2.1